Easiest reactions found, calculated (gas phase, no zero-point energy; products apart; from a machine-learned potential)

reaction, barrier, reaction energy (kJ/mol)
O=N[C@](F)(Br)C(=O)[C@H]1C=N1 -> N#C/C=C(\O)C(F)(Br)N=O | 173 ± 9 | -155 ± 3
O=N[C@](F)(Br)C(=O)[C@H]1C=N1 -> N#CCC(=O)C(F)(Br)N=O | 173 ± 9 | -156 ± 3
O=N[C@](F)(Br)C(=O)[C@H]1C=N1 -> [C-]#[N+]/C=C(\O)C(F)(Br)N=O | 181 ± 3 | -54 ± 3
O=N[C@](F)(Br)C(=O)[C@H]1C=N1 -> [C-]#[N+]CC(=O)C(F)(Br)N=O | 185 ± 3 | -60 ± 3
O=N[C@](F)(Br)C(=O)[C@H]1C=N1 -> O/N=C(\F)Br.O=C=C1C=N1 | 226 ± 3 | 133 ± 3
O=N[C@](F)(Br)C(=O)[C@H]1C=N1 -> O=NC(F)(Br)/C(O)=C1C=N/1 | 315 ± 3 | 88 ± 3